Computed activation energies (gas phase, no zero-point energy)

C[C@H]1[C@@H]2C[N:1]([SH:2])[C@@:3]1(Cl)[C@H:4]2S → C[C@H]1[C@@H]([CH:4]=[SH+])C[N:1]=[C:3]1Cl.[SH-:2] (fragmentation): broken N1-S2, C3-C4; barrier 48.3 ± 2.1 kcal/mol

C[C@H]1[C@@H]2CN(S)[C@@:1]1(Cl)[C@H:2]2[SH:3] → C[C@H]1[C@@H]([CH:2]=[S:3])CN(S)[C@@H:1]1Cl (rearrangement): broken C1-C2, S3-H4; formed C1-H4; barrier 60.6 ± 0.7 kcal/mol

C[C@@H]1[C@@]2(Cl)N(S)C[C@@H:1]1[C@@H:2]2[SH:3] → C[C@@H]1[C@](Cl)([CH:2]=[S:3])N(S)C[CH2:1]1 (rearrangement): broken C1-C2, S3-H4; formed C1-H4; barrier 66.6 ± 0.7 kcal/mol

---

C/[CH:1]=C(N)\N=C/[SH:2] → C[CH2:1]/C(N)=N\C=[S:2] ([1,5] hydrogen shift): broken S2-H3; formed C1-H3; barrier 11.9 ± 0.5 kcal/mol

---

C=C(C(O)O)[CH:1]([NH2:2])[OH:3] → C=C(C(O)O)[CH:1]=[O:3].[NH3:2] (loss of ammonia): broken C1-N2, O3-H4; formed N2-H4; barrier 41.0 ± 0.6 kcal/mol

C=C(C(N)O)[CH:1]([OH:2])[OH:3] → C=C(C(N)O)[CH:1]=[O:3].[OH2:2] (loss of water): broken C1-O2, O3-H4; formed O2-H4; barrier 51.5 ± 0.6 kcal/mol

C=C(C(O)O)[CH:1]([NH2:2])[OH:3] → C=C(C(O)O)[CH:1]=[NH:2].[OH2:3] (loss of water): broken C1-O3, N2-H4; formed O3-H4; barrier 51.8 ± 0.6 kcal/mol

NC(O)[C:2](C(O)[OH:3])=[CH2:1] → N[C@H](O)[C@:2]1([CH3:1])[C@H](O)[O:3]1 (rearrangement): broken O3-H4; formed C1-H4, C2-O3; barrier 67.8 ± 0.6 kcal/mol

NC([C:2](C(O)O)=[CH2:1])[OH:3] → N[C@H]1[C@:2](C(O)O)([CH3:1])[O:3]1 (rearrangement): broken O3-H4; formed C1-H4, C2-O3; barrier 71.6 ± 0.6 kcal/mol